Calculated reactions, lowest barriers found (gas phase, electronic energies; products apart; closed-shell steps only)

From FC1CON1
  C=O.N=CF   barrier 37.7 ± 2.0 kcal/mol; energy change -32.6 ± 0.3 kcal/mol  (retro-[2+2] cycloaddition)
  C1=NOC1.F   barrier 50.2 ± 0.3 kcal/mol; energy change 5.4 ± 0.3 kcal/mol  (loss of hydrogen fluoride)
  C1=CON1.F   barrier 54.7 ± 0.3 kcal/mol; energy change 17.6 ± 0.3 kcal/mol  (loss of hydrogen fluoride)

From CN/N=C(/N)C(C)=O
  C/N=N/C(N)=C(/C)O   barrier 11.1 ± 0.6 kcal/mol; energy change 7.1 ± 0.6 kcal/mol  ([1,5] hydrogen shift)
  CNNC(=N)C(C)=O   barrier 50.1 ± 0.6 kcal/mol; energy change 0.3 ± 0.6 kcal/mol  ([1,3] hydrogen shift)
  C=N.CC(=O)C(=N)N   barrier 63.5 ± 2.1 kcal/mol; energy change -4.3 ± 0.6 kcal/mol
  CC1(O)CNN=C1N   barrier 79.3 ± 0.6 kcal/mol; energy change -9.2 ± 0.6 kcal/mol

From C#CC1=NCCO1
  C#CC(=O)/N=C\C   barrier 68.5 ± 0.5 kcal/mol; energy change 1.4 ± 0.5 kcal/mol
  C=C=C1N=CCO1   barrier 91.2 ± 0.5 kcal/mol; energy change 4.9 ± 0.5 kcal/mol  ([1,5] hydrogen shift)